Reactions found by calculation (gas phase, no zero-point energy; reactants and products apart)

C=[C:2]=[CH:1]Cc1ccccc1.[O+](=[O:3])[O-:4]>>C=[C:2]1[CH:1](Cc2ccccc2)[O:4]O[O:3]1
formed C1-O4, C2-O3
barrier 0.20 ± 0.02 eV, ΔE -3.06 ± 0.03 eV

C(Cc1ccccc1)=[C:1]=[CH2:2].[O+](=[O:3])[O-:4]>>C(/Cc1ccccc1)=[C:1]1\[CH2:2][O:3]O[O:4]1
formed C1-O4, C2-O3
barrier 0.27 ± 0.02 eV, ΔE -2.95 ± 0.03 eV

C=C=CCc1ccc[cH:1][cH:2]1.[O+](=[O:3])[O-:4]>>C=C=CCC1=CC=C[C@H:1]2[C@@H:2]1[O:3]O[O:4]2
formed C1-O4, C2-O3
barrier 0.53 ± 0.02 eV, ΔE -1.01 ± 0.03 eV

---

C=[C:2]=[CH:1][SiH3].[O+](=[O:3])[O-:4]>>C=[C:2]1[CH:1]([SiH3])[O:3]O[O:4]1
formed C1-O3, C2-O4
barrier 0.25 ± 0.05 eV, ΔE -2.73 ± 0.06 eV

[O+](=[O:3])[O-:4].[SiH3]C=[C:1]=[CH2:2]>>[SiH3]/C=[C:1]1\[CH2:2][O:3]O[O:4]1
formed C1-O4, C2-O3
barrier 0.29 ± 0.05 eV, ΔE -2.91 ± 0.06 eV

---

C[CH:1]=C1C[C:3](C)([NH2:4])[CH2:2]1>>C[CH2:1]C(C[C:3](C)=[NH:4])=[CH2:2]
broken C2-C3, N4-H5; formed C1-H5
barrier 1.89 ± 0.09 eV, ΔE -0.45 ± 0.02 eV

CC=C1C[C:1](C)([NH2:2])[CH2:3]1>>C/C=C1/C[C:1](C)=[CH:3]1.[NH3:2]
broken C1-N2, C3-H4; formed N2-H4
barrier 2.90 ± 0.02 eV, ΔE +0.74 ± 0.02 eV